Calculated relative energies of isomers, kJ/mol (gas phase, electronic energies; best shapes found)

C=CNC(=O)NC(N)=O  0
C=CN/C(O)=N\C(N)=O  48 ± 3
C=CNC(=O)NC(=N)O  69 ± 3
C=C/N=C(/O)NC(N)=O  95 ± 3

C=CO/C(C)=N/O  0
C=C1OC(C)N1O  59 ± 2
C[C@@H]1O[C@]1(C)N=O  82 ± 2

C=CCC(=C=CC)OC  0
C=CCC(C)C#COC  48 ± 2
C=CC1C(CC)=C1OC  72 ± 2

CCC(/C=N/S)OC(=O)O  0
CCC(CN=S)OC(=O)O  67 ± 9
CCC1CN(S)OC(=O)O1  159 ± 3
C/C=C/CN(S)OC(=O)O  174 ± 3
C/C=C\CN(S)OC(=O)O  179 ± 3
CCC(CN=[SH+])OC(=O)[O-]  291 ± 9

C=NC(C)(C)C#N  0
CN1CC1(C)C#N  65 ± 2
CC1(C)N=CC1=N  76 ± 2
CC1(C)[C]NC=N1  109 ± 2

C=CC(SN)C(=O)CC  0
C=CC(O)/C(=C\C)SN  52 ± 3
C/C=C\O/C(=C\C)SN  70 ± 3
C/C=C\O/C(=C/C)SN  80 ± 3
C=C=CC(O)(CC)SN  89 ± 3
C=C[C@@H]1O[C@@]1(CC)SN  91 ± 3

C1=C2SSCC2=NCC1  0
S=CC1=C(S)CCC=N1  55 ± 3
S=CC1=C(S)C=CCN1  62 ± 3
S=CC1=NCCC=C1S  88 ± 3
S=CC1=NCCCC1=S  93 ± 3
S=CC1=[NH+]CCC=C1[S-]  118 ± 9
[S-]/C=C1/[NH+]=CCC=C1S  121 ± 3
S=C[C@@]12N=CC[C@@H]1[C@H]2S  124 ± 3
SC1=C2[C@@H]3S[C@H]1CCN23  363 ± 9

C=NSCC(N)([SiH3])ON  0
C=NNC([SiH3])(CS)ON  48 ± 3
CN1NC([SiH3])(ON)CS1  61 ± 3
C/N=[NH+]\C([SiH3])(C[S-])ON  217 ± 3

CC1CCS[SiH2]O1  0
CCC(C)O[SiH]=S  6 ± 2
C/C=C/CS[SiH2]O  35 ± 2
C=CCCS[SiH2]O  46 ± 2
C=CC(C)O[SiH2]S  74 ± 2
CC(=O)CCS[SiH3]  151 ± 2

C=C(NCC)C(C)=N  0
CCN=C=C(C)NC  97 ± 2
CCNC1=C(C)NC1  99 ± 2